Loss of isocyanic acid, calculated reaction energy and barrier (electronic energies, gas phase; products apart; closed-shell steps only; machine-learned potential, ±2 kJ/mol)

(reaction energy, barrier; kJ/mol)
C=CSC(=N)O>>CC=S.N=C=O  -1  157
C=CN(OC)C(N)=O>>C/C=N/OC.N=C=O  39  190
C=CSC(=N)O>>C=CS.N=C=O  11  192
CC(=C=O)COC=N>>C=C(C)C=O.N=C=O  -52  216
C=CC(C)(N)C(N)=O>>C/C=C(/C)N.N=C=O  49  236
C=CN(OC)C(N)=O>>C/C=N\OC.N=C=O  40  247
C/C(Br)=C(/N)CN=C=O>>C=C(N)C(=C)Br.N=C=O  76  263
CC/C(=N/S)C(=N)O>>CC/C=N/S.N=C=O  19  351
C=CC(C)(N)C(N)=O>>C=CC(C)N.N=C=O  80  373
CC(CC=N)C(N)=O>>CCCC=N.N=C=O  83  377